Computed reactions, easiest found (gas phase, no zero-point energy; products apart; closed-shell steps only; machine-learned potential, ±0.03 eV)

From CC(C)CC(=O)OO[N+](=O)[O-]
  CC(C)C=C=O.O=[N+]([O-])OO   reaction energy 1.66 eV; barrier 3.17 eV